Calculated reactions (gas phase, no zero-point energy; closed-shell steps only)

**OCCC1COCO1**

| product | barrier (kcal/mol) |
|---|---|
| OC/C=C/COCO | 68.9 ± 0.3 |
| C=CC1COCO1.O | 71.3 ± 0.3 |
| OCC/C=C\OCO | 84.8 ± 0.3 |
| O=COCCCCO | 87.1 ± 2.0 |
| COCC(=O)CCO | 90.4 ± 2.0 |
| C=O.CC1COCO1 | 96.4 ± 0.3 |
| OC[C@@H]1C[C@@H](O)CO1 | 104.8 ± 2.0 |

**FC1COCO1**

| product | barrier (kcal/mol) |
|---|---|
| C1=COCO1.F | 59.6 ± 0.4 |
| C=O.O=CCF | 72.2 ± 0.4 |
| COCC(=O)F | 76.5 ± 0.4 |
| O=COCCF | 89.2 ± 0.6 |
| OCO/C=C\F | 92.0 ± 0.4 |
| C=O.FC1CO1 | 94.4 ± 0.4 |

**O=C(O)C1COCO1**

| product | barrier (kcal/mol) |
|---|---|
| O=COCC=C(O)O | 71.2 ± 0.5 |
| OC(O)=C1COCO1 | 75.7 ± 0.3 |
| O.O=C=C1COCO1 | 81.7 ± 0.3 |
| C1COCO1.O=C=O | 81.8 ± 0.3 |
| C=COCOC(=O)O | 82.5 ± 0.3 |
| O=C(O)/C=C\OCO | 83.1 ± 0.3 |
| C=C(OCO)C(=O)O | 83.1 ± 0.3 |

**CC(=O)C1COCO1**

| product | barrier (kcal/mol) |
|---|---|
| C/C(O)=C/COC=O | 61.5 ± 0.3 |
| C=C(O)C1COCO1 | 70.2 ± 0.3 |
| C=C(OCO)C(C)=O | 80.8 ± 0.3 |
| COCC(=O)C(C)=O | 82.9 ± 2.0 |
| CC(=O)/C=C\OCO | 83.6 ± 0.3 |